Isomers, calculated energies in kcal/mol (gas phase, electronic energies; best shapes found; ±0.7 kcal/mol)

| isomer | energy |
|---|---|
| CC(N)/C=C/C(=N)N | 0.0 |
| CC(N)C=C=C(N)N | 25.7 |
| CC([NH3+])/[C-]=C/C(=N)N | 63.7 |

| isomer | energy |
|---|---|
| FC1=C2CCNC2CSC1 | 0.0 |
| CC1=C(F)[C@@H]2CN[C@H]1CS2 | 3.3 |
| C=NC1CSCC(F)=C1C | 12.5 |
| C=NC(=C)/C(C)=C(/F)CS | 28.7 |
| C=N[C@@H](C=S)[C@H](C)C(=C)F | 33.6 |
| C[C-]1C(F)=C[S+]2CNC1C2 | 43.4 |
| C=C=C(F)CSC/C=N/C | 48.7 |

| isomer | energy |
|---|---|
| C=CC(=O)B/C(=C/O)N1CS1 | 0.0 |
| C=CC1=[O+][BH-]1C([C]O)N1CS1 | 52.6 |
| C=CC(=O)[BH2-]C(=C=[OH+])N1CS1 | 58.3 |

| isomer | energy |
|---|---|
| CN/C(C)=C/C=C=O | 0.0 |
| CN/C(C)=C\C=C=O | 0.6 |
| CNC1(C)C=CC1=O | 5.5 |